Calculated reactions, lowest barriers found (gas phase, electronic energies; relative to separate molecules; products apart, ions in contact; closed-shell steps only)

C=C[C@]1(F)ON=CC[C@H]1NO

| product | reaction energy (kcal/mol) | barrier (kcal/mol) | kind |
|---|---|---|---|
| O=N[C@@H]1CC=C(F)[C@H](NO)C1 | 7.9 ± 0.8 | 49.2 ± 0.8 | [3,3] sigmatropic shift |
| ON[C@@H]1C=CN2CC[C@]1(F)O2 | -2.2 ± 0.8 | 60.1 ± 0.8 |  |
| C=CC1(F)ON=CCC1=N.O | -24.6 ± 0.8 | 62.4 ± 0.8 | loss of water |
| F[C@]12CCON[C@@H]1CC=NO2 | -6.6 ± 0.8 | 67.9 ± 0.8 |  |
| C=C[C@]1(F)OC(=N)C[C@H]1NO | -40.5 ± 0.8 | 72.7 ± 0.8 |  |
| C=C=C(F)C(C/C=N\O)NO | 30.2 ± 0.8 | 85.2 ± 0.8 |  |

* * *

C=C[C@]12CN(C)C(=N)[C@H]1C2=N

| product | reaction energy (kcal/mol) | barrier (kcal/mol) | kind |
|---|---|---|---|
| C/C=C1/CN(C)C(=N)C1C#N | -35.0 ± 0.8 | 44.7 ± 2.1 |  |
| C=CC1(C#N)CC(=N)N(C)C1 | -34.2 ± 0.8 | 70.7 ± 0.8 |  |
| C=CC1(CN(C)C#N)CC1=N | 17.4 ± 0.8 | 99.8 ± 0.8 |  |

* * *

C/[O+]=C/COC(C)(C)C

| product | reaction energy (kcal/mol) | barrier (kcal/mol) | kind |
|---|---|---|---|
| C/[O+]=C/C(C)(C)C.C=O | -5.3 ± 0.4 | 61.3 ± 0.4 | loss of formaldehyde |

* * *

C=C1CCCN1F

| product | reaction energy (kcal/mol) | barrier (kcal/mol) | kind |
|---|---|---|---|
| FC12CCCN1C2 | -32.2 ± 0.5 | 36.7 ± 2.1 |  |
| FCC1=NCCC1 | -47.8 ± 0.5 | 37.1 ± 2.1 | [1,3] shift of a group |
| C=C1CCC=N1.F | -38.5 ± 0.5 | 39.8 ± 0.6 | loss of hydrogen fluoride |
| C=C1CCC(F)N1 | -53.1 ± 0.5 | 57.2 ± 0.6 |  |
| C=C1CCN1CF | -23.2 ± 0.5 | 74.0 ± 0.6 |  |

* * *

C/C(N)=C(\Cl)CN

| product | reaction energy (kcal/mol) | barrier (kcal/mol) | kind |
|---|---|---|---|
| C=C(Cl)C(C)=N.N | 11.2 ± 0.5 | 35.6 ± 0.5 | loss of ammonia |

* * *

C=C(F)CC(C)(C)N

| product | reaction energy (kcal/mol) | barrier (kcal/mol) | kind |
|---|---|---|---|
| C=C(C)F.CC(C)=N | 15.4 ± 0.6 | 49.0 ± 0.6 |  |
| C=C(C)F.C=C(C)N | 19.2 ± 0.6 | 58.6 ± 0.6 |  |
| C#CCC(C)(C)N.F | 26.4 ± 0.6 | 74.9 ± 0.6 | loss of hydrogen fluoride |
| C=C(C)CC(=C)F.N | 17.4 ± 0.6 | 76.5 ± 0.6 | loss of ammonia |
| C.C=C(F)CC(C)=N | 15.1 ± 0.6 | 86.9 ± 2.1 | loss of methane |

* * *

N/C=C(\Cl)CN.OC1=NCC1=S

| product | reaction energy (kcal/mol) | barrier (kcal/mol) | kind |
|---|---|---|---|
| NC[C@H](Cl)[C@@H](N)N1CC(=S)C1=O | -32.1 ± 0.8 | 19.2 ± 0.8 | addition |
| N=C[C@](Cl)(CN)[C@]1(O)NCC1=S | -14.5 ± 0.8 | 24.5 ± 0.8 | addition |
| NC[C@]1(Cl)SC2=C(O)N(C2)[C@H]1N | 28.6 ± 0.9 | 37.9 ± 0.8 | [4+2] cycloaddition |
| NC[C@H](Cl)[C@@H](N)[C@@]1(O)N=CC1=S | -12.8 ± 0.8 | 42.7 ± 0.8 | addition |

* * *

CC(=O)CN1NS1.CC(C#N)NS

| product | reaction energy (kcal/mol) | barrier (kcal/mol) | kind |
|---|---|---|---|
| C[C@H](C#N)NS[C@@](C)(O)CN1NS1 | -14.8 ± 0.9 | 38.3 ± 0.9 | addition |

* * *

C=CCC(C)F.CNN1C=CC1

| product | reaction energy (kcal/mol) | barrier (kcal/mol) | kind |
|---|---|---|---|
| CNN1CC[C@H]1C/C=C/[C@@H](C)F | -32.1 ± 0.8 | 33.1 ± 0.9 | addition |
| CNN1C=C[C@H]1CCC[C@@H](C)F | -26.6 ± 0.8 | 39.4 ± 0.9 | addition |
| CN[N+]12C[CH-]C1C(CC(C)F)C2 | 40.1 ± 0.8 | 53.3 ± 0.9 | [2+2] cycloaddition |

* * *

CC(=C=C[SiH3])OCC1C=N1

| product | reaction energy (kcal/mol) | barrier (kcal/mol) | kind |
|---|---|---|---|
| C=C1OC[C@H]2N[C@H]2/C1=C/[SiH3] | -39.5 ± 0.7 | 30.8 ± 0.8 |  |
| CC(=C=C[SiH3])OCCC#N | -44.2 ± 0.7 | 48.8 ± 2.1 |  |
| C=C/C=N\C(=C\[SiH3])C(C)=O | -58.5 ± 0.7 | 54.9 ± 2.1 |  |

* * *

C=C(F)C1(O)CC1=O

| product | reaction energy (kcal/mol) | barrier (kcal/mol) | kind |
|---|---|---|---|
| C=C(O)C(=O)C(=C)F | -31.3 ± 0.6 | 7.8 ± 0.6 |  |
| C=C(O)C(=C)F.[C-]#[O+] | -27.4 ± 0.6 | 26.2 ± 2.1 | retro-[2+1] cycloaddition |

* * *

C=C(C)C(C)=N.C=CC(O)N=S

| product | reaction energy (kcal/mol) | barrier (kcal/mol) | kind |
|---|---|---|---|
| CC1=C(C)NC[C@H]([C@@H](O)N=S)C1 | -36.1 ± 2.2 | 23.4 ± 2.2 | [4+2] cycloaddition |
| C=CC(N=S)OC(C)(C)C(C)=N | -11.6 ± 2.2 | 50.4 ± 2.2 | addition |